Lowest calculated barriers found (gas phase, electronic energies; reactants and products apart; closed-shell steps only)

{"reactant": "COc1ccc(CC(=O)CS(C)=O)cc1", "reactions_kcal_mol": [{"product": "COc1ccc(CC(=O)C=[SH](C)=O)cc1", "barrier": 82.0, "reaction_energy": 38.9, "error": 2.3}]}

* * *

{"reactant": "CC1=CCN=CO1", "reactions_kcal_mol": [{"product": "C#N.C=CC(C)=O", "barrier": 42.6, "reaction_energy": 15.0, "error": 0.5, "type": "retro-[4+2] cycloaddition"}, {"product": "C#CC.C=NC=O", "barrier": 68.2, "reaction_energy": 49.4, "error": 0.5, "type": "retro-[4+2] cycloaddition"}, {"product": "CC(=O)C1C=NC1", "barrier": 77.1, "reaction_energy": 18.1, "error": 0.5, "type": "[1,3] shift of a group"}, {"product": "C[C@@]12C=CN[C@@H]1O2", "barrier": 79.2, "reaction_energy": 16.2, "error": 0.5}, {"product": "C=C=CC/N=C\\O", "barrier": 80.9, "reaction_energy": 30.2, "error": 0.6}, {"product": "CC1=CC=NCO1", "barrier": 90.4, "reaction_energy": 1.9, "error": 0.5, "type": "[1,3] hydrogen shift"}, {"product": "C=C1OCN2CC12", "barrier": 92.7, "reaction_energy": 25.7, "error": 0.6}]}

* * *

{"reactant": "CC(C)(C)CC(=O)CC(N)=O", "reactions_kcal_mol": [{"product": "C=C(O)CC(C)(C)C.N=C=O", "barrier": 45.9, "reaction_energy": 28.0, "error": 0.8, "type": "loss of isocyanic acid"}, {"product": "C=C(N)O.CC(C)(C)C=C=O", "barrier": 57.9, "reaction_energy": 52.2, "error": 0.8}, {"product": "C=C=O.CC(C)(C)CC(N)=O", "barrier": 61.5, "reaction_energy": 28.4, "error": 0.8, "type": "loss of ketene"}, {"product": "CC(C)(C)C/C(O)=C/C(N)=O", "barrier": 65.5, "reaction_energy": -1.6, "error": 0.8}, {"product": "CC(C)(C)CCC(=O)C(N)=O", "barrier": 85.4, "reaction_energy": 2.5, "error": 2.1}]}

* * *

{"reactant": "C=C1C=NCC/C1=C/C", "reactions_kcal_mol": [{"product": "C=CC1=C(C)C=NCC1", "barrier": 37.7, "reaction_energy": -1.9, "error": 0.7, "type": "[1,5] hydrogen shift"}, {"product": "C/C=C1/CC=NC=C1C", "barrier": 66.6, "reaction_energy": -0.8, "error": 0.6, "type": "[1,5] hydrogen shift"}, {"product": "C=C1C=NCCC12CC2", "barrier": 70.3, "reaction_energy": 7.5, "error": 0.7}, {"product": "C=C1[C@@H]2N=CC[C@]12CC", "barrier": 74.8, "reaction_energy": 23.1, "error": 0.6}]}

* * *

{"reactant": "C=CC(=O)N=N.CNC1CC1=O", "reactions_kcal_mol": [{"product": "C=CC(=O)NNC(=O)C/C=N/C", "barrier": 10.0, "reaction_energy": -78.5, "error": 0.9}, {"product": "C=C/C(O)=N/NCNC1CC1=O", "barrier": 38.4, "reaction_energy": -27.6, "error": 1.0, "type": "addition"}, {"product": "CNC1=C(OCCC(=O)N=N)C1", "barrier": 45.7, "reaction_energy": 4.1, "error": 0.8, "type": "addition"}, {"product": "CN[C@@H]1C=C1O[C@@H](C)C(=O)N=N", "barrier": 47.1, "reaction_energy": 3.5, "error": 0.8, "type": "addition"}]}

* * *

{"reactant": "C[C@@]12C[C@@H]1N=C2C#N", "reactions_kcal_mol": [{"product": "CC1=C(C#N)N=CC1", "barrier": 28.3, "reaction_energy": -48.6, "error": 2.1, "type": "ring opening"}, {"product": "Cc1cc[nH]c1C#N", "barrier": 65.2, "reaction_energy": -65.6, "error": 0.6}, {"product": "CC1=CC=NC1C#N", "barrier": 71.7, "reaction_energy": -45.8, "error": 0.6}, {"product": "C=C1CC1N=C=C=N", "barrier": 72.3, "reaction_energy": 41.0, "error": 0.6}]}

* * *

{"reactant": "O=C(CF)CCCl", "reactions_kcal_mol": [{"product": "C=CC(=O)CF.Cl", "barrier": 60.1, "reaction_energy": 18.4, "error": 0.5, "type": "loss of hydrogen chloride"}, {"product": "O/C(=C/CCl)CF", "barrier": 68.9, "reaction_energy": 11.5, "error": 0.5, "type": "[1,3] hydrogen shift"}, {"product": "O/C(=C/F)CCCl", "barrier": 69.9, "reaction_energy": 12.7, "error": 0.5, "type": "[1,3] hydrogen shift"}, {"product": "O[C@@]1(CF)C[C@@H]1Cl", "barrier": 80.7, "reaction_energy": 19.8, "error": 0.5}, {"product": "C=CCl.O=CCF", "barrier": 83.4, "reaction_energy": 32.2, "error": 0.5}, {"product": "F[C@@H]1O[C@@H]1CCCl", "barrier": 85.7, "reaction_energy": 19.1, "error": 2.1}]}

* * *

{"reactant": "CCCC(C)OCN", "reactions_kcal_mol": [{"product": "C=N.CCCC(C)O", "barrier": 59.5, "reaction_energy": 18.0, "error": 0.6}, {"product": "CCCC(C)=O.CN", "barrier": 68.2, "reaction_energy": 4.5, "error": 0.6, "type": "loss of methylamine"}, {"product": "C=CCCC.NCO", "barrier": 68.8, "reaction_energy": 17.9, "error": 0.6}, {"product": "CCCCC.NC=O", "barrier": 92.0, "reaction_energy": -9.3, "error": 2.1}]}